Calculated reactions (gas phase, electronic energies; relative to separate molecules; from a machine-learned potential)

Reactant: C/C=C(\O)N=S.C=C=CNCCl
Product: C=C=C/[NH+]=C/Cl.CC/C(O)=N\[S-]
Barrier: 33.8 ± 2.2 kcal/mol

Reactant: CCNC1=C(C)CO1
Product: C=C(C)C(=O)NCC
Barrier: 22.7 ± 0.6 kcal/mol

Reactant: CCNC1=C(C)CO1
Product: C=O.CC#CNCC
Barrier: 51.4 ± 0.6 kcal/mol

Reactant: C=C(O)C(C)=C=CCC
Product: CC/C=C\C1(C)CC1=O
Barrier: 45.4 ± 0.4 kcal/mol

Reactant: C=C(O)C(C)=C=CCC
Product: C#CC(C)C(=C)O.C=C
Barrier: 64.3 ± 0.4 kcal/mol

Reactant: C=C(O)C(C)=C=CCC
Product: C=C(O)/C(C)=C\C=C\C
Barrier: 70.8 ± 0.4 kcal/mol

Reactant: C=C(O)C(C)=C=CCC
Product: C=C(O)/C(C)=C/C=C/C
Barrier: 72.7 ± 0.4 kcal/mol

Reactant: C=COC(C)(C(C)=O)C(=O)O
Product: CC(=O)[C@@]1(C)O[C@H](C)OC1=O
Barrier: 37.5 ± 0.5 kcal/mol

Reactant: C=COC(C)(C(C)=O)C(=O)O
Product: C=CO[C@@]1(C)C(=O)O[C@@]1(C)O
Barrier: 42.5 ± 0.4 kcal/mol

Reactant: C=COC(C)(C(C)=O)C(=O)O
Product: C/C(OCC=O)=C(\C)C(=O)O
Barrier: 45.3 ± 0.5 kcal/mol

Reactant: C=COC(C)(C(C)=O)C(=O)O
Product: CC(=O)/C(C)=C(/O)OCC=O
Barrier: 54.1 ± 0.4 kcal/mol